Lowest calculated barriers found (gas phase, electronic energies; products apart; from a machine-learned potential)

product, reaction energy, barrier (kcal/mol)

Start: C#CN1N[C@H]1[C@H](C)Cl
C#C[N-]/[NH+]=C/C(C)Cl	-0.5 ± 0.6	37.8 ± 0.6  (ring opening)

* * *

Start: C=CCN(SCC)C(C)O
C=CC.CCS/N=C(/C)O	-1.5 ± 0.7	52.7 ± 0.7  (loss of propene)
C=CCN(C=C)SCC.O	15.2 ± 0.7	60.4 ± 0.7  (loss of water)
C=CC/N=C(\C)O.CCS	-1.7 ± 0.7	66.9 ± 2.1
C/C=N\SCC.C=CCO	16.6 ± 0.7	68.0 ± 0.7
CCSN1CCCOC1C	-11.0 ± 0.7	72.5 ± 0.7
C=CCNSCC.C=CO	23.4 ± 0.7	74.5 ± 0.7
C.C=CCN(C=O)SCC	-2.7 ± 0.7	81.0 ± 0.7  (loss of methane)

* * *

Start: CC1(O)C=CON1
C[C@]1(O)N[C@H]1C=O	-22.4 ± 0.5	36.2 ± 2.1  ([1,3] shift of a group)
Cc1ccon1.O	-16.6 ± 0.5	38.1 ± 0.5  (loss of water)
CN/C(O)=C\C=O	-42.2 ± 0.5	56.1 ± 0.5
C/C(=C/C=O)NO	-3.6 ± 0.5	62.6 ± 0.6